Lowest calculated barriers found (electronic energies, gas phase; reactants and products apart; closed-shell steps only; from a machine-learned potential)

{"reactant": "C[C@@H](N)[C@@H]1CNCO1", "reactions_kj_mol": [{"product": "C=[NH+][CH2-].CC(N)C=O", "barrier": 223, "reaction_energy": 230, "error": 2, "type": "retro-[3+2] cycloaddition"}, {"product": "C=NC[C@H](O)[C@@H](C)N", "barrier": 250, "reaction_energy": 23, "error": 2}, {"product": "C/C(N)=C/CNCO", "barrier": 288, "reaction_energy": 13, "error": 2}, {"product": "CC([NH3+])[C-]1CNCO1", "barrier": 312, "reaction_energy": 300, "error": 2, "type": "[1,3] hydrogen shift"}, {"product": "CC(N)[C-]1C[NH2+]CO1", "barrier": 357, "reaction_energy": 303, "error": 2, "type": "hydrogen shift"}]}

{"reactant": "CC1=C(C)/C(=C2/CC2F)S1", "reactions_kj_mol": [{"product": "CC(=S)C(C)=C=C1CC1F", "barrier": 127, "reaction_energy": 34, "error": 3, "type": "ring opening"}, {"product": "CC1=C(C)/C(=C\\C=C\\F)S1", "barrier": 302, "reaction_energy": -87, "error": 3}, {"product": "CC1=C(C2=C(F)C2)SC1C", "barrier": 393, "reaction_energy": 70, "error": 3, "type": "[1,5] hydrogen shift"}]}

{"reactant": "C[C@@H]1NO[C@H](N=O)N1", "reactions_kj_mol": [{"product": "CC(N[O-])/[NH+]=C\\N=O", "barrier": 87, "reaction_energy": 80, "error": 2, "type": "ring opening"}, {"product": "CC1N=CON1.N=O", "barrier": 183, "reaction_energy": 63, "error": 9}, {"product": "C/C=N/C(N=O)ON", "barrier": 263, "reaction_energy": 54, "error": 2}, {"product": "C/C=N\\OC(N)N=O", "barrier": 292, "reaction_energy": 10, "error": 2}]}

{"reactant": "CB1NCC1C.O=C=C=CCl", "reactions_kj_mol": [{"product": "CB1C(C)CN1C(=O)/C=C\\Cl", "barrier": 142, "reaction_energy": -205, "error": 3, "type": "addition"}, {"product": "C=CC.CB(Cl)NC=C=C=O", "barrier": 204, "reaction_energy": -185, "error": 3}, {"product": "CB1NC[C@@H]1C[C@@H](Cl)C=C=O", "barrier": 292, "reaction_energy": -163, "error": 3, "type": "addition"}]}

{"reactant": "C/N=C(\\P)N1CP1", "reactions_kj_mol": [{"product": "CN/C(P)=[N+]1/C[P-]1", "barrier": 123, "reaction_energy": 70, "error": 2, "type": "[1,4] hydrogen shift"}, {"product": "CN1CPN=C1P", "barrier": 190, "reaction_energy": -107, "error": 3, "type": "[1,3] shift of a group"}, {"product": "C=[PH]=N/C(P)=N/C", "barrier": 190, "reaction_energy": 39, "error": 9, "type": "ring opening"}]}

{"reactant": "C=CC1=C(C)OC(C)C1", "reactions_kj_mol": [{"product": "C=C1OC(C)C/C1=C/C", "barrier": 175, "reaction_energy": 20, "error": 2, "type": "[1,5] hydrogen shift"}, {"product": "C=C/C(=C/CC)C(C)=O", "barrier": 280, "reaction_energy": 31, "error": 2}, {"product": "C=CCC(C=C)C(C)=O", "barrier": 317, "reaction_energy": 44, "error": 2}]}

{"reactant": "C/C=C1\\CCC(C)(C)C1", "reactions_kj_mol": [{"product": "C=C(C)CCC(=C)CC", "barrier": 294, "reaction_energy": 75, "error": 2}]}

{"reactant": "CO[C@@H](C)N(N)[C@H](C)N", "reactions_kj_mol": [{"product": "CC=N.COC(C)NN", "barrier": 256, "reaction_energy": 63, "error": 3}]}

{"reactant": "C=C/C(=C\\OC(C)=O)CC", "reactions_kj_mol": [{"product": "CCC1=CCC1OC(C)=O", "barrier": 231, "reaction_energy": 30, "error": 2, "type": "ring closure (ring of 4)"}, {"product": "C=C=C(C=O)CC.CC=O", "barrier": 307, "reaction_energy": 166, "error": 2, "type": "loss of acetaldehyde"}, {"product": "C=C/C(=C\\OC(=C)O)CC", "barrier": 313, "reaction_energy": 119, "error": 2, "type": "[1,3] hydrogen shift"}]}

{"reactant": "COC1=C(Cl)N1", "reactions_kj_mol": [{"product": "CO[C]C(=N)Cl", "barrier": 33, "reaction_energy": -74, "error": 2, "type": "ring opening"}]}

{"reactant": "CSC(C)(C#N)COC=O", "reactions_kj_mol": [{"product": "C=S.CC(=C=N)COC=O", "barrier": 237, "reaction_energy": 215, "error": 3}, {"product": "C=O.CSC(C)(C#N)C=O", "barrier": 406, "reaction_energy": 141, "error": 3, "type": "loss of formaldehyde"}]}

{"reactant": "B1C=CNC1.FC1=CON1", "reactions_kj_mol": [{"product": "FC1=NOC1[BH-]1CC=[NH+]C1", "barrier": 42, "reaction_energy": -120, "error": 3, "type": "addition"}, {"product": "FC1=N[O+]2[BH-]3CNC(C3)C12", "barrier": 96, "reaction_energy": -120, "error": 3}, {"product": "F[C@@]1([C@@H]2BCN=C2)CON1", "barrier": 130, "reaction_energy": -105, "error": 4, "type": "addition"}]}